Calculated reaction energies (electronic energies, gas phase; products apart; closed-shell steps only; machine-learned potential)

reaction, reaction energy (kcal/mol)
C[C@H](N)CC(=N)[C@@H](N)S>>C[C@H](N)CC(=N)[C@@H]([NH3+])[S-],11.2 ± 0.6
C[C@H](N)CC(=N)[C@@H](N)S>>CC(N)CC(=N)C=N.S,14.2 ± 0.6
C[C@H](N)CC(=N)[C@@H](N)S>>CC(N)C[C]N.NC=S,43.3 ± 0.6
CC(=O)C1=C[C@H](C)[C@@H]1C>>C/C=C/C(=C\C)C(C)=O,-7.2 ± 0.4
CC(=O)C1=C[C@H](C)[C@@H]1C>>C/C=C\C(=C\C)C(C)=O,-5.0 ± 0.4
CC(=O)C1=C[C@H](C)[C@@H]1C>>C/C(O)=C1/[C@@H]2C[C@@H]2[C@@H]1C,19.0 ± 0.4
CC(=O)C1=C[C@H](C)[C@@H]1C>>CC1=C/C(=C(/C)O)C1C,9.0 ± 0.4
O[C@H]1CO[C@@H]1Cl>>C=CO.O=CCl,-1.4 ± 0.4
O[C@H]1CO[C@@H]1Cl>>COC(Cl)C=O,-7.6 ± 0.4
CC=C=C=C1SC1(C)C(C)C>>CC=C=C=C(C)C(=S)C(C)C,-10.8 ± 0.8
Cc1nc(O)c(C#N)o1>>CC1=NC(=O)C(=C=N)O1,21.4 ± 0.6
Cc1nc(O)c(C#N)o1>>Cc1[nH+]c([O-])c(C#N)o1,14.2 ± 0.6
Cc1nc(O)c(C#N)o1>>CC1=NC(=O)C(C#N)O1,0.6 ± 0.6
Cc1nc(O)c(C#N)o1>>C=C1NC(O)=C(C#N)O1,27.9 ± 0.7
Cc1nc(O)c(C#N)o1>>C=C1N=C(O)C(C#N)O1,17.2 ± 0.6
CSCSSCCCO>>CSSCSCCCO,1.1 ± 0.6
CSCSSCCCO>>CSC=S.OCCCS,18.1 ± 0.7
CSCSSCCCO>>C=CCSSCSC.O,10.3 ± 0.6
CSCSSCCCO>>C=S.CSSCCCO,24.6 ± 0.6
CSCSSCCCO>>CSCS.OCCC=S,26.5 ± 0.7
CSCSSCCCO>>C=O.CCSSCSC,18.2 ± 0.6